Calculated relative energies of isomers, eV (electronic energies, gas phase; best shapes found; ±0.03 eV)

N[C@H](O)[C@@]1(O)CC=NN1  0.00
N/N=C\CC(=O)C(N)O  0.48
N/N=C\C/C(O)=C(/N)O  0.97
N=[NH+][CH-]CC(=O)C(N)O  1.35

---

CNCC1=CSC(=N)CC1  0.00
CNCC1=CSC(C=N)C1  0.32
CNC/C(C=S)=C/CC=N  1.07
CNCC(=C=S)[C@H]1C[C@H]1N  1.66
CN/C=C1\[C@H](S)[C@H]1CC=N  1.70
C=[NH+]C/C(=C/[S-])CCC=N  1.97